Computed reactions and their energies (electronic energies, gas phase; products apart; from a machine-learned potential, ±0.3 kcal/mol)

C=[C:1]=C[O:2][CH:3]1[CH2:4][O:5]1>>C=[C:1](C=[O:2])[CH2:4][CH:3]=[O:5]
broken O2–C3, C4–O5; formed C1–C4
energy change -55.0 kcal/mol

C(=[CH2:1])=[CH:2][O:3][CH:4]1C[O:5]1>>C([CH2:1][O:5]C[CH:4]=[O:3])#[CH:2]
broken C2–O3, C4–O5; formed C1–O5
energy change -14.2 kcal/mol

C=C=CO[CH:1]1[CH2:2][O:3]1>>C=C=CO[CH2:1][CH:2]=[O:3]
broken C1–O3, C2–H4; formed C1–H4
energy change -17.7 kcal/mol

C(=[CH2:1])=[CH:2][O:3][CH:4]1CO1>>C([CH3:1])#[CH:2].C1O[C:4]1=[O:3]
broken C2–O3, C4–H5; formed C1–H5
energy change -1.1 kcal/mol

C=C=CO[CH:1]1[CH2:2][O:3]1>>C=C=CO[C:1]([CH3:2])=[O:3]
broken C1–H4, C2–O3; formed C2–H4
energy change -43.1 kcal/mol